[R]N1CC1: calculated barriers for 5 substituents R (gas phase, electronic energies; closed-shell steps only; lowest routes found)

R = 4-methylphenyl: Cc1ccc(N2CC2)cc1 → C=CNc1ccc(C)cc1

| R | barrier (kcal/mol) | reaction energy (kcal/mol) |
|---|---|---|
| phenoxy | 56.8 ± 0.7 | -11.1 ± 0.7 |
| 2-thienyl | 54.1 ± 0.6 | -16.2 ± 0.6 |
| 4-methylphenyl | 59.3 ± 0.7 | -15.7 ± 0.7 |
| mercapto | 55.7 ± 0.3 | -17.1 ± 0.3 |
| methylthio | 54.7 ± 0.4 | -16.9 ± 0.3 |